Computed reactions and barriers (electronic energies, gas phase; products apart, ions in contact; ±0.6 kcal/mol)

reactant: N[C@H:1]1C=C(CF)[C@H:2]1Br
product: N/[CH:1]=C/C(CF)=[CH:2]\Br
bonds: broken C1–C2
barrier: 30 kcal/mol
reaction energy: -12 kcal/mol

reactant: N[C@H:1]1C=C(CF)[C@H:2]1Br
product: N/[CH:1]=C\C(CF)=[CH:2]\Br
bonds: broken C1–C2
barrier: 39 kcal/mol
reaction energy: -10 kcal/mol

reactant: N[C@H:1]1[CH:2]=C(CF)[C@H:3]1[Br:4]
product: [Br-:4].[NH2+]=[C:1]1[CH2:2]C(CF)=[CH:3]1
bonds: broken C1–H5, C3–Br4; formed C2–H5
barrier: 71 kcal/mol
reaction energy: 4 kcal/mol

reactant: FC[C:3]1=[CH:2][C@H]([NH2:1])[C@@H]1Br
product: FC[C@@H:3]1[C@@H](Br)[C@H]2[NH:1][C@H:2]21
bonds: broken N1–H4; formed N1–C2, C3–H4
barrier: 76 kcal/mol
reaction energy: 13 kcal/mol

reactant: CCCN1C=C[NH:1][C:2]1(C)[F:3]
product: CCCn1cc[n:1][c:2]1C.[FH:3]
bonds: broken N1–H4, C2–F3; formed F3–H4
barrier: 13 kcal/mol
reaction energy: -12 kcal/mol

reactant: CCC[N:1]1C=CN[C:2]1(F)[CH3:3]
product: CCC[NH:1]/C=C\N[C:2](F)=[CH2:3]
bonds: broken N1–C2, C3–H4; formed N1–H4
barrier: 74 kcal/mol
reaction energy: 21 kcal/mol

reactant: C[C@]1(Cl)C[C@H:1]2[CH2:2][C@@H:3]1[C:4]2=O
product: CC(Cl)(C[CH:1]=[CH2:2])[CH:3]=[C:4]=O
bonds: broken C1–C4, C2–C3
barrier: 42 kcal/mol
reaction energy: 10 kcal/mol

reactant: C[C@]1(Cl)C[C@H:1]2[CH2:2][C@@H:3]1[C:4]2=O
product: CC(Cl)(C[CH:1]=[C:4]=O)[CH:3]=[CH2:2]
bonds: broken C1–C2, C3–C4
barrier: 42 kcal/mol
reaction energy: 11 kcal/mol

reactant: O=C1[C@@H]2C[C@H]1[C@@:2]([CH3:1])([Cl:3])C2
product: O=C1[C@@H]2C[C@H]1[C:2](=[CH2:1])C2.[ClH:3]
bonds: broken C1–H4, C2–Cl3; formed Cl3–H4
barrier: 48 kcal/mol
reaction energy: 22 kcal/mol

reactant: C[C@@:1]1([Cl:2])[C@@H]2C[C@@H](C2=O)[CH2:3]1
product: C[C:1]1=[CH:3][C@H]2C[C@@H]1C2=O.[ClH:2]
bonds: broken C1–Cl2, C3–H4; formed Cl2–H4
barrier: 50 kcal/mol
reaction energy: 26 kcal/mol

reactant: Cl[C@@:2]1([CH3:1])C[C@H]2C[C@@H:3]1C2=[O:4]
product: Cl[C:2](CC1C[CH:3]=C1[OH:4])=[CH2:1]
bonds: broken C1–H5, C2–C3; formed O4–H5
barrier: 67 kcal/mol
reaction energy: 24 kcal/mol